Calculated reaction path (gas phase, electronic energies; from a machine-learned potential, ±0.7 kcal/mol)

C=CC(Cl)(CCN)C(C)C → CC(C)[C@]1(Cl)CCN[C@H]1C

Reactant (Å):
C -0.492 2.565 -1.246
C -0.093 1.584 -0.441
C -0.365 0.110 -0.581
Cl -1.618 -0.158 -1.868
C 0.888 -0.632 -1.089
C 2.029 -0.833 -0.098
N 2.571 0.426 0.409
C -0.888 -0.456 0.753
C -1.155 -1.957 0.714
C -2.127 0.279 1.252
H -1.112 2.381 -2.111
H -0.198 3.585 -1.041
H 0.536 1.809 0.411
H 0.579 -1.618 -1.439
H 1.254 -0.093 -1.966
H 1.680 -1.412 0.757
H 2.780 -1.449 -0.606
H 2.904 0.994 -0.360
H 3.371 0.244 1.001
H -0.076 -0.262 1.461
H -1.478 -2.295 1.699
H -0.275 -2.536 0.438
H -1.948 -2.184 0.003
H -1.960 1.351 1.331
H -2.405 -0.098 2.236
H -2.967 0.116 0.576

Transition state (Å), 56.3 kcal/mol above it:
C 0.657 2.299 -1.343
C 0.363 1.357 -0.226
C -0.363 0.017 -0.476
Cl -1.765 0.219 -1.572
C 0.705 -0.814 -1.192
C 1.946 -0.602 -0.338
N 1.839 0.823 0.062
C -0.846 -0.613 0.847
C -1.251 -2.077 0.712
C -1.985 0.175 1.491
H 0.279 1.968 -2.308
H 0.338 3.318 -1.140
H 0.027 1.833 0.693
H 0.436 -1.860 -1.301
H 0.856 -0.389 -2.183
H 1.938 -1.238 0.545
H 2.876 -0.766 -0.878
H 2.094 1.596 -0.745
H 2.202 1.025 0.990
H 0.014 -0.560 1.526
H -1.657 -2.435 1.657
H -0.412 -2.721 0.451
H -2.021 -2.189 -0.051
H -1.784 1.243 1.535
H -2.148 -0.182 2.507
H -2.905 0.033 0.928

Product (Å), at -13.2 kcal/mol:
C 0.716 2.169 -1.404
C 0.586 1.242 -0.206
C -0.299 -0.007 -0.440
Cl -1.696 0.307 -1.533
C 0.692 -0.936 -1.139
C 1.979 -0.717 -0.347
N 1.899 0.673 0.149
C -0.826 -0.565 0.896
C -1.381 -1.981 0.788
C -1.870 0.340 1.546
H 1.064 1.630 -2.283
H -0.234 2.642 -1.646
H 0.213 1.819 0.639
H 0.366 -1.971 -1.166
H 0.815 -0.600 -2.168
H 2.047 -1.424 0.483
H 2.860 -0.855 -0.971
H 1.451 2.936 -1.168
H 2.024 0.691 1.149
H 0.050 -0.594 1.554
H -1.813 -2.278 1.743
H -0.616 -2.712 0.532
H -2.168 -2.026 0.035
H -1.560 1.382 1.585
H -2.056 0.008 2.568
H -2.809 0.291 0.999

Bond lengths, start to saddle to product (Å; atoms in order): N7–H18 1.01, 1.15, 2.66; C1–H18 3.85, 1.71, 1.09; C2–N7 3.03, 1.60, 1.47